Computed reactions and barriers (electronic energies, gas phase; closed-shell steps only; machine-learned potential)

FC(F)(F)[C@@H:3]1[C@@H:1](C2CCC2)[O:2]1>>FC(F)(F)[C:3]([CH2:1]C1CCC1)=[O:2]
broken C1-O2, C3-H4; formed C1-H4
Ea = 63.9 ± 2.1 kcal/mol, energy change -18.3 ± 0.8 kcal/mol

FC(F)(F)[C@@H:2]1[C@@H](C2CCC2)[O:1]1>>FC(F)(F)[C-:2]1C(C2CCC2)[OH+:1]1
broken C2-H3; formed O1-H3
Ea = 72.0 ± 0.8 kcal/mol, energy change 63.5 ± 0.8 kcal/mol